CS(=O)(=O)C1CS1 with 12 partners: lowest computed barriers found (gas phase, electronic energies; reactants and products apart; closed-shell steps only; ±0.7 kcal/mol)

- hydrogen cyanide → C=S(=O)(OC=N)C1CS1 (barrier 57.2 kcal/mol, reaction energy 41.0 kcal/mol)
- ammonia → CS(N)(=O)(O)C1CS1 (barrier 57.9 kcal/mol, reaction energy 52.1 kcal/mol)
- water → CS(=O)(O)(O)C1CS1 (barrier 46.0 kcal/mol, reaction energy 41.5 kcal/mol)
- trimethylamine → CC(SCN(C)C)S(C)(=O)=O (barrier 50.4 kcal/mol, reaction energy -24.9 kcal/mol)
- nitrone → C=NC.CS(=O)(=O)C1CS1=O (barrier 46.5 kcal/mol, reaction energy -13.7 kcal/mol)
- hydrogen chloride → CS(=O)(=O)C(S)CCl (barrier 48.0 kcal/mol, reaction energy -14.2 kcal/mol)
- cyclopentadiene → C=S(=O)(OC1CC=CC1)C1CS1 (barrier 63.6 kcal/mol, reaction energy 33.8 kcal/mol)
- hydrogen fluoride → CS(=O)(O)(F)C1CS1 (barrier 49.5 kcal/mol, reaction energy 40.8 kcal/mol)
- dimethylborane → CB(C)O[SH](C)(=O)C1CS1 (barrier 26.0 kcal/mol, reaction energy 10.8 kcal/mol)
- 1,3-butadiene → C=CCCOS(=C)(=O)C1CS1 (barrier 67.1 kcal/mol, reaction energy 34.2 kcal/mol)
- 2-methoxybutadiene → C=C(OC)C(C)OS(=C)(=O)C1CS1 (barrier 62.5 kcal/mol, reaction energy 33.7 kcal/mol)
- formonitrile oxide → CS(=O)(=O)C1C[S+]1/C=N\[O-] (barrier 19.2 kcal/mol, reaction energy 13.9 kcal/mol)